Loss of ethylene, calculated barrier (gas phase, no zero-point energy; closed-shell steps only; from a machine-learned potential)

(barrier; kJ/mol)
CCC1C=CC(N)=C1>>C=C.NC1=CC=CC1  244 ± 2
C#CC(CC)COC>>C=C.C=C=CCOC  251 ± 1
CCC(C)/C=C(/Br)CF>>C/C=C/C(Br)CF.C=C  249 ± 3
CC[C@@H]1C=CC[C@@H](C)C1=O>>C=C.CC1CC=CC=C1O  247 ± 2
CCOC(C)(S)CN>>C=C.CC(O)(S)CN  297 ± 2
CCN=C=C(F)SC[SiH2]C>>C=C.C[SiH2]CSC(F)C#N  164 ± 3